[R]C=CCCl with ethanol (addition): calculated barriers for 11 substituents R (gas phase, electronic energies; relative to separate molecules; closed-shell steps only; lowest routes found; from a machine-learned potential, ±3 kJ/mol)

R = chloromethyl: CCO.ClC/C=C/CCl → CCOC(CCl)CCCl

| R | barrier relative to R = H (kJ/mol) | reaction energy (kJ/mol) |
|---|---|---|
| hydroxymethyl | 15 | -72 |
| phenyl | 18 | -67 |
| cyclobutyl | 24 | -69 |
| methyl | 21 | -72 |
| propargyl | 24 | -77 |
| acetoxy | 33 | -70 |
| H | 0 | -83 |
| chloromethyl | 5 | -77 |
| ethynyl | 2 | -68 |
| aminomethyl | 21 | -73 |
| bromo | 5 | -83 |
(R = H: 210 kJ/mol)